Lowest calculated barriers found (gas phase, no zero-point energy; relative to separate molecules; products apart, ions in contact; closed-shell steps only; machine-learned potential)

# C=C/C=C(/C)O.C=C1C(=O)C1C
- C[C@@H]1C(=O)[C@]12CCC=C[C@]2(C)O: Ea = 17.6 ± 0.5 kcal/mol; reaction energy -48.7 ± 0.5 kcal/mol


# CS(=O)CC#N.NO
- CS(=O)CC(=N)NO: Ea = 41.4 ± 0.6 kcal/mol; reaction energy -17.4 ± 0.6 kcal/mol
- CS(=O)CC(=N)ON: Ea = 52.3 ± 0.6 kcal/mol; reaction energy -13.9 ± 0.6 kcal/mol


# N=C(CO)CO.NC(O)(O)CF
- NC(O)(CF)OC(N)(CO)CO: Ea = 44.3 ± 0.9 kcal/mol; reaction energy -11.8 ± 0.8 kcal/mol


# CC(=N)C(C)C.CC(Br)C=O
- C/C(Br)=C\OC(C)(N)C(C)C: Ea = 25.5 ± 0.8 kcal/mol; reaction energy -5.3 ± 0.8 kcal/mol
- C/C(=[NH+]/C(C)C=O)C(C)C.[Br-]: Ea = 50.1 ± 0.8 kcal/mol; reaction energy -12.2 ± 0.8 kcal/mol


# C#CCCC#N.C=CN(C)C
- C#CCC=C=NC(C)N(C)C: Ea = 34.6 ± 0.8 kcal/mol; reaction energy +8.3 ± 0.8 kcal/mol
- C#CCC=C=NCCN(C)C: Ea = 55.3 ± 0.8 kcal/mol; reaction energy +13.0 ± 0.8 kcal/mol
- C#CCC(C#N)CCN(C)C: Ea = 84.9 ± 0.8 kcal/mol; reaction energy -20.0 ± 0.8 kcal/mol


# FB(F)F.N#CCC=O
- O=CC/C(F)=N/B(F)F: Ea = 33.9 ± 0.6 kcal/mol; reaction energy +11.7 ± 0.6 kcal/mol
- [OH+]=CC=C=N[B-](F)(F)F: Ea = 54.7 ± 0.6 kcal/mol; reaction energy -5.0 ± 0.6 kcal/mol
- C=C=[N+](C=O)[B-](F)(F)F: Ea = 57.3 ± 0.6 kcal/mol; reaction energy +12.6 ± 0.6 kcal/mol
- O=CC=C=[NH+][B-](F)(F)F: Ea = 77.9 ± 0.6 kcal/mol; reaction energy +12.8 ± 0.7 kcal/mol


# C[C@@H]1O[C@@]1(CN)[C@@H](C)N=C=O
- C=C[C@](O)(CN)[C@@H](C)N=C=O: Ea = 61.9 ± 0.8 kcal/mol; reaction energy -11.2 ± 0.8 kcal/mol
- C[C@@H]1O[C@]12CNC(=O)N[C@@H]2C: Ea = 63.2 ± 0.8 kcal/mol; reaction energy -18.5 ± 0.8 kcal/mol
- C=C[C@]1(CN)O[C@H]1C.N#CO: Ea = 63.8 ± 0.8 kcal/mol; reaction energy +44.9 ± 0.8 kcal/mol
- CC(=O)[C@@H](CN)[C@@H](C)N=C=O: Ea = 67.4 ± 2.1 kcal/mol; reaction energy -23.3 ± 0.8 kcal/mol


# CNC.N#CCF
- CNC.N=C=CF: Ea = 40.2 ± 0.5 kcal/mol; reaction energy +30.3 ± 0.5 kcal/mol
- CN(C)C(=N)CF: Ea = 41.5 ± 0.5 kcal/mol; reaction energy -19.0 ± 0.5 kcal/mol
- C=[NH+][CH2-].CC#N.F: Ea = 69.5 ± 0.5 kcal/mol; reaction energy +28.2 ± 0.5 kcal/mol
- C#N.CN(C)CF: Ea = 75.5 ± 0.5 kcal/mol; reaction energy -4.7 ± 0.5 kcal/mol
- C/N=C(/CF)NC: Ea = 76.9 ± 0.5 kcal/mol; reaction energy -15.2 ± 0.5 kcal/mol
- CNCC(=N)CF: Ea = 91.6 ± 2.1 kcal/mol; reaction energy -13.9 ± 0.5 kcal/mol